Reactions found by calculation (gas phase, electronic energies; products apart, ions in contact; from a machine-learned potential)

CC1=C2P(C)CO[CH:1]2[NH:2][CH2:3][CH2:4]1>>CC(C1=[CH:1]OCP1C)=[CH2:4].[NH:2]=[CH2:3]
broken C1-N2, C3-C4
barrier 2.33 ± 0.03 eV, ΔE 1.43 ± 0.03 eV

CC1=[C:1]2C(OCP2C)[NH:2][CH2:3][CH2:4]1>>CC([C@H:1]1[C@H]([N:2]=[CH2:3])OCP1C)=[CH2:4]
broken N2-H5, C3-C4; formed C1-H5
barrier 3.02 ± 0.03 eV, ΔE 0.84 ± 0.03 eV

C1CC([CH3:1])=C2C(N1)OC[P:2]2[CH3:3]>>C1CC(=[CH2:1])C2=[P:2]COC2N1.[CH4:3]
broken C1-H4, P2-C3; formed C3-H4
barrier 3.39 ± 0.09 eV, ΔE 1.00 ± 0.03 eV

C[P:3]1C2=C([CH3:1])CCNC2O[CH2:2]1>>C/[P:3]=C1/C(=[CH2:1])CCNC1O[CH3:2]
broken C1-H4, C2-P3; formed C2-H4
barrier 3.84 ± 0.09 eV, ΔE 0.96 ± 0.03 eV

---

CC(/C(F)=C1/[CH2:2][C:3]1(C)O)=[CH2:1]>>CC1=C(F)C(=[CH2:2])[C:3](C)(O)[CH2:1]1
broken C2-C3; formed C1-C3
barrier 1.55 ± 0.09 eV, ΔE -1.62 ± 0.03 eV

CC1([OH:3])C/C1=C(\F)[C:2](C)=[CH2:1]>>C[C@@]12CC1=C(F)[C@@H:2](C)[CH2:1][O:3]2
broken O3-H4; formed C1-O3, C2-H4
barrier 3.45 ± 0.03 eV, ΔE 0.25 ± 0.03 eV

CC(/C(F)=C1/C[C:2]1(O)[CH3:3])=[CH2:1]>>C/C(=C(\F)C1=[C:2](O)C1)[CH2:1][CH3:3]
broken C2-C3; formed C1-C3
barrier 3.76 ± 0.03 eV, ΔE 0.61 ± 0.03 eV

---

CN[C:1](N)(CF)[Cl:2]>>CN[C:1](=[NH2+])CF.[Cl-:2]
broken C1-Cl2
barrier 0.36 ± 0.02 eV, ΔE -0.24 ± 0.02 eV

C[NH:1][C:2](CF)([NH2:3])[Cl:4]>>C[NH:1][C:2](CF)=[NH:3].[ClH:4]
broken N1-H5, C2-Cl4, N3-H6; formed N1-H6, Cl4-H5
barrier 2.34 ± 0.02 eV, ΔE 0.35 ± 0.02 eV